Easiest reactions found, calculated (gas phase, electronic energies; reactants and products apart; closed-shell steps only)

Start: C=COC[C@@]1(N)OC=C[C@@H]1N
1. C=COCC(=N)C(N)CC=O; barrier 42.5 ± 0.8 kcal/mol, energy change 1.5 ± 0.8 kcal/mol
2. C=COCC(N)/C(N)=C\C=O; barrier 50.4 ± 0.8 kcal/mol, energy change -1.5 ± 0.8 kcal/mol
3. C=COC/C(N)=C(/N)CC=O; barrier 61.9 ± 0.8 kcal/mol, energy change 2.4 ± 0.8 kcal/mol


Start: C[C@@H]1OCC[C@]1(C)C(=O)O
1. C[C@@H]1CCO[C@H]1C.O=C=O; barrier 77.5 ± 0.4 kcal/mol, energy change -4.7 ± 0.4 kcal/mol


Start: C=C1P(C)CC1(C)F
1. C=C1CP(C)C1=C.F; barrier 57.7 ± 0.6 kcal/mol, energy change 16.2 ± 0.6 kcal/mol
2. C=C1C(C)=CP1C.F; barrier 59.5 ± 0.6 kcal/mol, energy change 13.1 ± 0.6 kcal/mol
3. C#CC(C)(F)CPC; barrier 71.9 ± 2.1 kcal/mol, energy change 22.8 ± 0.6 kcal/mol
4. C=C(C)F.C=C=PC; barrier 77.9 ± 2.1 kcal/mol, energy change 38.8 ± 0.6 kcal/mol


Start: C/N=C\OC=S.N=CC(N)CO
1. C=N[C@@H](NC[C@H](N)CO)OC=S; barrier 24.4 ± 0.9 kcal/mol, energy change -16.6 ± 0.8 kcal/mol
2. C=N[C@@H](NC[C@@H](N)CO)OC=S; barrier 36.3 ± 0.8 kcal/mol, energy change -16.7 ± 0.8 kcal/mol


Start: C=N[C@@]1(F)[C@@H]2C(=O)[C@]21O
1. C=NC(F)([C]O)C=C=O; barrier 23.2 ± 0.7 kcal/mol, energy change 19.0 ± 0.7 kcal/mol


Start: C/N=C(\O)C=S.CC1(C)C=C1Br
1. CN1C(O)=CS[C@@H]2C(C)(C)[C@@]21Br; barrier 14.9 ± 0.9 kcal/mol, energy change -52.3 ± 0.8 kcal/mol
2. CN1C(O)=CS[C@@]2(Br)[C@@H]1C2(C)C; barrier 19.8 ± 0.9 kcal/mol, energy change -48.3 ± 0.9 kcal/mol
3. C/N=C(\O)[C@@H]1S[C@H]1C(Br)=C(C)C; barrier 23.4 ± 0.8 kcal/mol, energy change -56.1 ± 0.8 kcal/mol
4. C=N[C@@](O)(C=S)[C@@H]1[C@@H](Br)C1(C)C; barrier 34.5 ± 0.9 kcal/mol, energy change -33.2 ± 0.8 kcal/mol


Start: COC(C)(C)C1(S)CC1
1. CCC(=S)C(C)(C)OC; barrier 58.1 ± 0.6 kcal/mol, energy change -10.1 ± 0.6 kcal/mol
2. C=CC(S)C(C)(C)OC; barrier 70.5 ± 0.6 kcal/mol, energy change -3.5 ± 0.6 kcal/mol
3. COCCC(S)=C(C)C; barrier 75.4 ± 0.6 kcal/mol, energy change -6.1 ± 0.6 kcal/mol
4. COC(C)C.S=C1CC1; barrier 85.2 ± 0.7 kcal/mol, energy change 33.2 ± 0.6 kcal/mol
5. COC(C)(C)C1=CC1.S; barrier 85.3 ± 2.2 kcal/mol, energy change 45.5 ± 0.6 kcal/mol
6. C=C(C)OC.SC1CC1; barrier 98.8 ± 0.6 kcal/mol, energy change 20.8 ± 0.6 kcal/mol
7. C[C@@H]1C[C@]1(S)C(C)(C)O; barrier 109.7 ± 0.6 kcal/mol, energy change -10.7 ± 0.6 kcal/mol


Start: C=C(C)O/C(O)=C/F
1. CC(C)=O.O=C=CF; barrier 30.5 ± 0.6 kcal/mol, energy change 9.7 ± 0.6 kcal/mol
2. C#CC.O=C(O)CF; barrier 47.0 ± 0.6 kcal/mol, energy change 1.8 ± 0.6 kcal/mol
3. C=C=C.O=C(O)CF; barrier 49.6 ± 0.6 kcal/mol, energy change 3.1 ± 0.6 kcal/mol
4. C=C(C)O.O=C=CF; barrier 51.0 ± 0.6 kcal/mol, energy change 20.8 ± 0.6 kcal/mol
5. C=C(C)C(F)C(=O)O; barrier 64.1 ± 0.6 kcal/mol, energy change -35.9 ± 0.6 kcal/mol


Start: C#CC(=C=C(O)Cl)CN
1. C=C1C(CN)=C1C(=O)Cl; barrier 33.1 ± 0.7 kcal/mol, energy change -13.7 ± 0.7 kcal/mol
2. C#CC(=C=C=O)CN.Cl; barrier 35.4 ± 0.6 kcal/mol, energy change 4.7 ± 0.6 kcal/mol
3. C=C=C=C=C(O)Cl.C=N; barrier 51.6 ± 0.7 kcal/mol, energy change 25.4 ± 0.7 kcal/mol
4. NCC(=C=CCl)C#CO; barrier 57.2 ± 0.7 kcal/mol, energy change 5.6 ± 0.6 kcal/mol
5. O/C(Cl)=C/C1=C=CNC1; barrier 80.0 ± 0.7 kcal/mol, energy change -5.2 ± 0.7 kcal/mol


Start: C#CC(F)(CC)N=N
1. C=C=C(F)CC.N#N; barrier 11.0 ± 0.6 kcal/mol, energy change -53.7 ± 0.6 kcal/mol
2. C#C/C(F)=N/N.C=C; barrier 56.9 ± 0.6 kcal/mol, energy change 17.5 ± 0.6 kcal/mol


Start: CP1SNC(C)(SCO)S1
1. CC1=NSP(C)S1.OCS; barrier 43.0 ± 0.7 kcal/mol, energy change 6.3 ± 0.7 kcal/mol
2. C=C(NSP(C)S)SCO; barrier 45.0 ± 0.7 kcal/mol, energy change 15.9 ± 0.7 kcal/mol
3. C=O.CP1SNC(C)(S)S1; barrier 53.4 ± 0.7 kcal/mol, energy change 20.0 ± 0.7 kcal/mol


Start: O=NOCCF
1. N=O.O=CCF; barrier 42.9 ± 0.4 kcal/mol, energy change 14.9 ± 0.4 kcal/mol
2. C=CF.O=NO; barrier 63.3 ± 0.4 kcal/mol, energy change 15.5 ± 0.4 kcal/mol
3. C=O.O=NCF; barrier 65.0 ± 0.4 kcal/mol, energy change 17.5 ± 0.4 kcal/mol
4. C=CON=O.F; barrier 66.6 ± 0.4 kcal/mol, energy change 10.8 ± 0.4 kcal/mol
5. CC(F)ON=O; barrier 85.3 ± 0.6 kcal/mol, energy change -10.4 ± 0.4 kcal/mol